Loss of ammonia: 12 computed examples (gas phase, electronic energies; closed-shell steps only)

(barrier; kcal/mol)
CO/C=C(\N)C(N)N>>CO/C=C(\N)C=N.N  54.5 ± 0.6
C=C=C(O)C(N)N>>C#C/C(O)=C/N.N  63.1 ± 0.5
CCCC(CO)ONSN>>CCCC(CO)ON=S.N  44.4 ± 0.7
CC(O)=C(CN)CN>>C=C(CN)C(C)=O.N  29.4 ± 0.6
CN(N)CC1C=CCC1>>C/N=C/C1C=CCC1.N  75.6 ± 0.7
NN=C=C(N)N1C=C1>>N.N#CC(=N)N1C=C1  30.6 ± 0.6
C/C=C/N=C/C=N/N>>C/C=C/N=C/C#N.N  64.4 ± 0.6
C/N=N\SC[C@H](N)[C@H](C)S>>C/N=N\SC/C=C(\C)S.N  69.4 ± 0.7
COCN(N)CC(N)O>>COCN(N)/C=C\O.N  73.3 ± 0.6
CC(SN)C(C)(C)C(N)=O>>CC(=S)C(C)(C)C(N)=O.N  60.5 ± 0.7
COCN(N)CC(N)O>>COC/N=C/C(N)O.N  72.2 ± 2.1
CC[C@H]1OC[C@@H](N)C(Cl)=C1C>>C=C1C(Cl)=CCOC1CC.N  73.8 ± 0.8